Computed reactions, easiest found (gas phase, no zero-point energy; products apart, ions in contact; from a machine-learned potential, ±2 kJ/mol)

Start: CC(C)(Cl)N(N)O

| product | barrier (kJ/mol) | reaction energy (kJ/mol) | kind |
|---|---|---|---|
| CC(C)(Cl)N=[NH2+].[OH-] | 163 | 119 | dissociation |
| CC(C)(Cl)N=O.N | 178 | 31 | loss of ammonia |
| CC(C)(O)N(N)Cl | 180 | -24 |  |
| C=C(C)N(N)Cl.O | 263 | 56 | loss of water |